Calculated start, saddle point and product (gas phase, no zero-point energy; from a machine-learned potential, ±0.6 kcal/mol)

CC(C)(C#CCl)CN → C=N.CC(C)=C=CCl

Reactant (Å):
C -1.06 1.46 -0.27
C -0.20 0.24 0.05
C -0.95 -0.67 1.03
C 1.06 0.67 0.66
C 2.11 1.03 1.14
Cl 3.51 1.53 1.83
C 0.10 -0.51 -1.27
N 0.96 -1.68 -1.19
H -0.54 2.13 -0.96
H -1.29 2.02 0.63
H -2.00 1.14 -0.73
H -1.90 -0.99 0.58
H -1.16 -0.15 1.96
H -0.36 -1.56 1.27
H 0.55 0.20 -1.97
H -0.86 -0.82 -1.69
H 0.55 -2.39 -0.61
H 1.85 -1.43 -0.77

Transition state (Å), 48.2 kcal/mol above it:
C -0.71 0.64 1.68
C -0.43 0.51 0.21
C -1.65 0.24 -0.65
C 0.62 1.17 -0.36
C 1.74 1.12 -0.95
Cl 2.80 2.18 -1.74
C 0.66 -1.37 0.20
N 1.66 -1.42 -0.67
H -1.42 1.45 1.87
H 0.20 0.85 2.24
H -1.15 -0.28 2.07
H -2.22 -0.60 -0.24
H -2.31 1.10 -0.68
H -1.36 -0.00 -1.67
H -0.27 -1.88 -0.00
H 0.93 -1.23 1.24
H 1.33 -1.72 -1.58
H 2.04 -0.23 -0.84

Product (Å), at 13.6 kcal/mol:
C -0.81 1.12 1.64
C -0.58 0.91 0.17
C -1.79 0.64 -0.68
C 0.63 0.96 -0.35
C 1.82 0.97 -0.86
Cl 2.56 2.42 -1.48
C 0.89 -2.28 0.21
N 1.83 -2.35 -0.65
H -1.54 1.92 1.79
H 0.11 1.37 2.16
H -1.23 0.22 2.09
H -2.33 -0.23 -0.30
H -2.47 1.48 -0.63
H -1.52 0.46 -1.72
H -0.15 -2.53 0.00
H 1.13 -1.94 1.21
H 1.47 -2.68 -1.55
H 2.45 0.09 -0.94

Bond lengths, start to saddle to product (Å; atoms in order): C2–C7 1.55, 2.17, 3.51; N8–H18 1.01, 1.26, 2.54; C5–H18 3.13, 1.39, 1.08